Isomers, calculated energies in kJ/mol (gas phase, electronic energies; best shapes found)

S=C1CC(Cl)CN1  0
S=C1CNCC1Cl  89 ± 2
SCC1=NCC1Cl  151 ± 2
Cl[C@H]1CN[C@]12CS2  167 ± 2
S/C=C1/NCC1Cl  170 ± 2

C=C1CPC(O)C1  0
C=C(C)CPC=O  31 ± 2
C[C@]12C[C@H](O)P1C2  33 ± 2
C=C(CP)CC=O  38 ± 2
C=C(C)CC(O)=P  43 ± 2

N#Cc1ncc(O)[nH]1  0
N#CC1=NCC(O)=N1  20 ± 2
N#CC1=NC(O)C=N1  93 ± 2
N#CC1=N[C@H]2O[C@H]2N1  131 ± 2
N#CC(=N)/N=C\C=O  147 ± 2

C[C@H]1CO[C@@H](C(F)(F)F)CC(=O)C1  0
C=C(C)CC(=O)CC(O)C(F)(F)F  10 ± 4
C=C1CO[C@H](C[C@H](O)C(F)(F)F)C1  40 ± 4
C=C(C)/C=C(\O)CC(O)C(F)(F)F  40 ± 4
C=C1CO[C@H](C[C@@H](O)C(F)(F)F)C1  41 ± 4

CO[C@@H](OC(C)=O)[C@H](C)S  0
CO[C@@H](O)[C@H](C)SC(C)=O  10 ± 3
CO[C@H]1O[C@@](C)(O)S[C@H]1C  13 ± 3
C=C(O)O[C@H](OC)[C@H](C)S  114 ± 3

CC(C)=C1CCCO1  0
CC(C)C1=CCCO1  2 ± 1
CC(C)=CC1CCO1  98 ± 1
CC(C)=C=CCCO  102 ± 1